Lowest calculated barriers found (gas phase, no zero-point energy; reactants and products apart; closed-shell steps only)

From O=CCC(CC1CC1)C1CC1

| product | barrier (kcal/mol) | reaction energy (kcal/mol) |
|---|---|---|
| C/C=C/CC(CC=O)C1CC1 | 71.3 ± 2.1 | -6.6 ± 0.5 |

---

From C=CC(P)OC

| product | barrier (kcal/mol) | reaction energy (kcal/mol) |
|---|---|---|
| C/C=C/P.C=O | 46.9 ± 0.4 | 6.2 ± 0.4 |
| C/C=C\P.C=O | 48.9 ± 0.4 | 6.3 ± 0.4 |
| C=CC=P.CO | 49.6 ± 0.4 | 9.0 ± 0.4 |
| CO[C@H]1P[C@@H]1C | 57.0 ± 0.4 | -6.2 ± 0.4 |

---

From C[SiH2]C(C#CCO)OCF

| product | barrier (kcal/mol) | reaction energy (kcal/mol) |
|---|---|---|
| C[SiH2]C=C=CCO.O=CF | 41.3 ± 0.7 | -11.5 ± 0.7 |
| C[Si@H]1/C(=C/CO)[C@@H]1OCF | 57.1 ± 0.7 | 4.8 ± 0.7 |
| C=[SiH2].OCC=C=COCF | 60.5 ± 0.7 | 52.3 ± 0.7 |
| C[SiH2]C=C=C(CO)OCF | 61.7 ± 0.7 | -5.2 ± 0.7 |
| C=C=C=COCF.C[SiH2]O | 66.1 ± 0.7 | -6.0 ± 0.7 |
| C[SiH2]C=C=C=CO.OCF | 71.4 ± 0.7 | 13.7 ± 0.7 |
| C[SiH3].OC=C=C=COCF | 73.6 ± 0.7 | 34.4 ± 0.7 |

---

From C[C@H]1NC/C(=C\Cl)[C@]1(F)Cl

| product | barrier (kcal/mol) | reaction energy (kcal/mol) |
|---|---|---|
| CC1=C(F)/C(=C/Cl)CN1.Cl | 52.2 ± 0.7 | 12.5 ± 0.7 |
| C=CC(F)(Cl)/C(=C/Cl)CN | 73.0 ± 0.7 | 16.9 ± 0.7 |
| C/C=N/C/C(CCl)=C(/F)Cl | 75.4 ± 2.2 | 14.5 ± 0.7 |
| C=C(CCl)C(F)(Cl)C(C)=N | 78.4 ± 2.1 | 8.0 ± 0.7 |
| C[C@H]1N2C[C@]2(CCl)[C@]1(F)Cl | 95.0 ± 0.7 | 26.7 ± 0.7 |

---

From CCCC1(S)CCO1

| product | barrier (kcal/mol) | reaction energy (kcal/mol) |
|---|---|---|
| CCCC(=S)CCO | 32.7 ± 0.6 | -9.7 ± 0.6 |
| CC/C=C1/CCO1.S | 52.9 ± 0.6 | 19.8 ± 0.6 |
| C=C(S)CCC.C=O | 53.1 ± 0.6 | 12.7 ± 0.6 |
| CCCC1=CCO1.S | 56.4 ± 0.6 | 24.8 ± 0.6 |
| C=C.CCCC(=O)S | 60.0 ± 0.6 | -1.9 ± 0.6 |
| CCCC(=S)OCC | 69.7 ± 0.6 | -18.1 ± 0.6 |
| CCC.S=C1CCO1 | 78.4 ± 0.6 | 8.7 ± 0.6 |

---

From C=C(C)C(CC=O)C[Si](C)(C)C

| product | barrier (kcal/mol) | reaction energy (kcal/mol) |
|---|---|---|
| C=C1C[C@H](O)C[C@H]1C[Si](C)(C)C | 43.0 ± 0.8 | -6.5 ± 0.8 |
| C=C1COCCC1C[Si](C)(C)C | 59.8 ± 0.8 | 0.4 ± 0.8 |
| CC1=C(C[Si](C)(C)C)CCOC1 | 64.7 ± 0.8 | -5.4 ± 0.8 |
| C=C(C)C(/C=C/O)C[Si](C)(C)C | 69.3 ± 0.9 | 7.3 ± 0.8 |
| C.C=C(C)C(CC=O)C[Si](=C)C | 95.8 ± 0.8 | 50.1 ± 0.8 |

---

From O=CCC(CF)Cc1ccc(Cl)cc1

| product | barrier (kcal/mol) | reaction energy (kcal/mol) |
|---|---|---|
| C=C1C=CC(Cl)=CC1.O=C/C=C\CF | 70.2 ± 1.0 | 56.8 ± 1.0 |
| O=C[C@H]1[C@H](CF)C[C@]12C=CC(Cl)=CC2 | 74.0 ± 2.4 | 34.8 ± 1.0 |

---

From CC1=CC(N)N1.CO[C@@H]1[C@H]2N[C@H]21

| product | barrier (kcal/mol) | reaction energy (kcal/mol) |
|---|---|---|
| CC1=NC(N)C1.CO[C@@H]1[C@H]2N[C@H]21 | 51.9 ± 0.8 | -9.5 ± 0.8 |